Isomers by computed energy, eV (electronic energies, gas phase; best shapes found)

| isomer | energy |
|---|---|
| C/C(=C\C(N)=O)C(C)(C)PO | 0.00 |
| CC1(C)P(O)C1(C)/C=C(/N)O | 0.72 ± 0.03 |
| C=C(/C=C(/N)O)C(C)(C)PO | 0.86 ± 0.03 |

| isomer | energy |
|---|---|
| CC(=O)/C=C/F | 0.00 |
| C=C(O)/C=C/F | 0.43 ± 0.02 |
| O=C1CC1CF | 1.17 ± 0.02 |
| FC/C=C1/CO1 | 1.61 ± 0.02 |

| isomer | energy |
|---|---|
| C[C@@H]1O[C@@H](F)C(C)(C)S1 | 0.00 |
| CC1(C)SCCOC1F | 0.14 ± 0.03 |
| CC(C)(F)C1OCCS1 | 0.30 ± 0.03 |
| C[C@@H](F)[C@]1(C)OCCS1 | 0.34 ± 0.03 |
| C[C@@H]1CSCCO[C@@H]1F | 0.34 ± 0.03 |
| C=CSC(C)(C)C(O)F | 0.52 ± 0.03 |
| CC(C)(CF)SCC=O | 0.62 ± 0.03 |
| C=C(C)C(F)OCCS | 1.02 ± 0.03 |
| CC(C)(C([O-])F)[S+]1CC1 | 2.65 ± 0.03 |

| isomer | energy |
|---|---|
| C=NC(C#N)CC | 0.00 |
| CCC/N=C\C#N | 0.05 ± 0.02 |
| CC=C=N/C=N\C | 1.10 ± 0.02 |
| C=NC1N=C1CC | 1.46 ± 0.02 |
| C=N[C@@H]1C(=N)[C@@H]1C | 1.66 ± 0.02 |
| C=N[C]C(=N)CC | 1.73 ± 0.02 |

| isomer | energy |
|---|---|
| CS[C@@]12CN[C@@H](C1)C(C)=N2 | 0.00 |
| CSC12CC=C(C)N1NC2 | 1.46 ± 0.03 |
| CSC12CCC(C)=[N+]1[N-]C2 | 2.57 ± 0.03 |

| isomer | energy |
|---|---|
| O=C1C=C(O)C(=O)C1 | 0.00 |
| O=C1C=C(O)CC1=O | 0.40 ± 0.01 |
| O=C1CC(=O)C(=O)C1 | 0.49 ± 0.01 |
| O=C=CC(=O)CC=O | 0.96 ± 0.01 |